Computed reactions and their energies (gas phase, electronic energies; relative to separate molecules; from a machine-learned potential, ±3 kJ/mol)

reaction, reaction energy (kJ/mol)
N#C/C=N\O.O[C@@]12S[C@H]1[C@@H]2S >> N=C(/C=N\O)S[C@H]1[C@H]2S[C@]21O  -28